Computed reactions and their energies (electronic energies, gas phase; products apart; ±0.6 kcal/mol)

From C=C(PC)C(C)(O)N=N
- CP/C(C)=C(/C)O.N#N: ΔE -51.7 kcal/mol  (loss of nitrogen)
- CP[C@]1(C)O[C@@]1(C)N=N: ΔE 12.7 kcal/mol
- C#CPC.C/C(O)=N/N: ΔE 20.5 kcal/mol

---

From O[C@]1(CF)S[C@@H]1CCl
- O=C(CF)C(S)CCl: ΔE -4.8 kcal/mol
- OC(CF)C(=S)CCl: ΔE 4.7 kcal/mol
- O/C(=C/F)C(S)CCl: ΔE 7.6 kcal/mol
- O/C(CF)=C(/S)CCl: ΔE 1.0 kcal/mol
- OC(S)(/C=C/Cl)CF: ΔE 6.8 kcal/mol
- C=CC(O)(CF)SCl: ΔE 9.5 kcal/mol